Calculated reactions (gas phase, electronic energies; products apart; from a machine-learned potential, ±2 kJ/mol)

reactant: FC1=C2[SiH2:1][CH:2]2N=N1
product: FC1=NN=[CH:2]C1=[SiH2:1]
bonds: broken Si1-C2
reaction energy: -72 kJ/mol
barrier: 2 kJ/mol

reactant: FC1=C2[SiH2][CH:1]2[N:2]=N1
product: FC1=N[NH:2][C:1]2=C1[SiH2]2
bonds: broken C1-H3; formed N2-H3
reaction energy: -74 kJ/mol
barrier: 153 kJ/mol

reactant: FC1=[C:1]2[SiH2][CH:2]2N=N1
product: FC1=NN=[C:2]2[SiH2][CH:1]12
bonds: broken C2-H3; formed C1-H3
reaction energy: -8 kJ/mol
barrier: 157 kJ/mol

reactant: FC1=[C:1]2C(N=N1)[SiH2:2]2
product: FC1=[N+]=N[C@@H]2[C@H:1]1[SiH-:2]2
bonds: broken Si2-H3; formed C1-H3
reaction energy: -36 kJ/mol
barrier: 210 kJ/mol

reactant: FC1=C2[SiH2:1][CH:2]2[N:3]=N1
product: FC1=N[NH+:3]=[CH:2]C1=[SiH-:1]
bonds: broken Si1-C2, Si1-H4; formed N3-H4
reaction energy: -134 kJ/mol
barrier: 213 kJ/mol

* * *

reactant: CC1=C(C)[CH:1]2CC1=C[S:2]2
product: CC1=C(C=[S:2])C[CH:1]=C1C
bonds: broken C1-S2
reaction energy: -224 kJ/mol
barrier: 12 kJ/mol

* * *

reactant: C[N:1]1[NH:2][CH2:3]C=C[S:4]1
product: C(C=[S:4])=[CH2:3].C[N:1]=[NH:2]
bonds: broken N1-S4, N2-C3
reaction energy: 79 kJ/mol
barrier: 140 kJ/mol

reactant: C[N:1]1N[CH2:2]C=C[S:3]1
product: C[NH:1]N/[CH:2]=C\C=[S:3]
bonds: broken N1-S3, C2-H4; formed N1-H4
reaction energy: -33 kJ/mol
barrier: 166 kJ/mol

reactant: C[N:1]1[NH:2]C[CH:3]=C[S:4]1
product: C/[N:1]=[N:2]/C[CH2:3]C=[S:4]
bonds: broken N1-S4, N2-H5; formed C3-H5
reaction energy: -1 kJ/mol
barrier: 179 kJ/mol

reactant: C[N:1]1[NH:2]C[CH:3]=C[S:4]1
product: C/[N:1]=[N:2]\C[CH2:3]C=[S:4]
bonds: broken N1-S4, N2-H5; formed C3-H5
reaction energy: 33 kJ/mol
barrier: 206 kJ/mol